Computed reactions, easiest found (electronic energies, gas phase; products apart; closed-shell steps only)

Reactions of C=C(CCCS)COC
* C=C(C)CCCS.C=O, activation energy 49.6 ± 0.7 kcal/mol   energy change 8.0 ± 0.6 kcal/mol  (loss of formaldehyde)
* COCC1CCCSC1, activation energy 57.2 ± 2.1 kcal/mol   energy change -20.5 ± 0.6 kcal/mol
* C=CCC(=C)COC.S, activation energy 74.9 ± 0.6 kcal/mol   energy change 20.7 ± 0.6 kcal/mol  (loss of hydrogen sulfide)
* COC[C@@H]1CC[C@H](S)C1, activation energy 97.7 ± 0.7 kcal/mol   energy change -16.1 ± 0.6 kcal/mol
Reactions of NCOC1OCCCO1
* C=N.OC1OCCCO1, activation energy 50.0 ± 0.6 kcal/mol   energy change 17.3 ± 0.6 kcal/mol
* NCOCCCOC=O, activation energy 53.5 ± 0.6 kcal/mol   energy change -5.2 ± 0.6 kcal/mol
* O=COCCCO.[CH]N, activation energy 59.3 ± 0.6 kcal/mol   energy change 47.2 ± 0.6 kcal/mol
* NCO.[C]1OCCCO1, activation energy 66.3 ± 0.6 kcal/mol   energy change 50.9 ± 0.6 kcal/mol
* C=N.O=C1OCCCO1.[H][H], activation energy 66.8 ± 0.6 kcal/mol   energy change 30.7 ± 0.6 kcal/mol
* C1COCOC1.NC=O, activation energy 70.3 ± 0.8 kcal/mol   energy change 0.1 ± 0.6 kcal/mol
* C=CCOC(O)OCN, activation energy 84.7 ± 0.7 kcal/mol   energy change 11.2 ± 0.6 kcal/mol
Reactions of CCSC(C)C[SiH3]
* C=CC[SiH3].CCS, activation energy 69.7 ± 0.5 kcal/mol   energy change 23.2 ± 0.5 kcal/mol
* C/C=C/[SiH3].CCS, activation energy 72.8 ± 2.1 kcal/mol   energy change 21.3 ± 0.5 kcal/mol
* C=C.CC(S)C[SiH3], activation energy 76.2 ± 2.1 kcal/mol   energy change 25.0 ± 0.5 kcal/mol  (loss of ethylene)
Reactions of C/C(N)=C\OC(C)(O)CC=N
* C/C(N)=C\O.CC(=O)CC=N, activation energy 44.9 ± 0.8 kcal/mol   energy change 11.7 ± 0.8 kcal/mol
* C/C(O)=C/C=N.CC(N)C=O, activation energy 45.4 ± 0.8 kcal/mol   energy change -0.5 ± 0.8 kcal/mol
* CC(=N)COC(C)(O)CC=N, activation energy 62.5 ± 0.8 kcal/mol   energy change -2.2 ± 0.8 kcal/mol  ([1,3] hydrogen shift)